Calculated reactions, lowest barriers found (electronic energies, gas phase; reactants and products apart; ±0.9 kcal/mol)

**Br.CC(=O)OCCc1ccccc1**

| product | barrier (kcal/mol) | reaction energy (kcal/mol) | kind |
|---|---|---|---|
| CC(=O)Br.OCCc1ccccc1 | 24 | 11 |  |